Computed reactant, transition state and product (electronic energies, gas phase; ±2 kcal/mol)

C=C(N)OC(F)(N=O)N=S → NC(=O)CO/N=C(\F)N=S ([3,3] sigmatropic shift)

14
reactant, positions in Å
C -0.72 -1.72 -0.07
C -0.84 -0.49 -0.56
N -1.99 0.15 -0.97
O 0.24 0.34 -0.83
C 1.27 0.35 0.05
F 2.10 -0.69 -0.11
N 0.68 0.35 1.51
O 1.32 -0.30 2.26
N 2.04 1.55 -0.01
S 1.24 2.90 -0.11
H 0.25 -2.18 0.06
H -1.60 -2.29 0.17
H -2.01 1.13 -0.73
H -2.83 -0.34 -0.75

14
transition state, 24 kcal/mol above the reactant
C -0.55 -1.72 0.07
C -0.75 -0.51 -0.60
N -1.90 0.18 -0.57
O 0.29 0.12 -1.06
C 1.42 0.47 0.12
F 2.26 -0.55 -0.06
N 0.64 0.46 1.28
O 0.35 -0.75 1.58
N 2.01 1.69 -0.16
S 1.02 2.92 -0.24
H 0.32 -2.30 -0.18
H -1.37 -2.20 0.58
H -1.85 1.17 -0.74
H -2.71 -0.21 -0.13

14
product, -35 kcal/mol relative to the reactant
C -0.05 -1.11 -1.12
C -1.46 -0.57 -1.21
N -2.06 -0.29 -0.03
O -1.99 -0.44 -2.30
C 1.44 0.61 1.44
F 1.37 -0.24 2.44
N 1.04 0.34 0.26
O 0.55 -0.95 0.17
N 1.88 1.86 1.83
S 2.59 2.79 0.77
H 0.56 -0.63 -1.88
H -0.08 -2.18 -1.29
H -3.01 0.03 -0.04
H -1.59 -0.46 0.84

Bond lengths, start to saddle to product (Å; atoms in order): O4-C5 1.36, 1.66, 5.18; C1-O8 3.41, 2.01, 1.43